Loss of acetylene: 4 computed examples (gas phase, no zero-point energy; products apart; closed-shell steps only; machine-learned potential, ±0.7 kcal/mol)

barrier, reaction energy in kcal/mol
- C=CC1(C=C)C(C)CN1C → C#C.C/C=C1/C(C)CN1C: 72.7, 34.7
- C=C[C@](C=N)(CC)O[C@H](C)O → C#C.CC/C(=C/N)OC(C)O: 71.6, 38.3
- C#CC(O)(/C=C/PN)CO → C#C.NP/C=C/C(=O)CO: 69.7, 10.0
- C=COC(CCC)NN → C#C.CCCC(O)NN: 77.1, 32.9